[R]C=CC with vinyl alcohol (addition): computed barriers against R (gas phase, electronic energies; relative to separate molecules; lowest routes found; from a machine-learned potential)

R = trifluoromethoxy: C/C=C/OC(F)(F)F.C=CO → CC(CC=O)COC(F)(F)F

| R | barrier (kJ/mol) | reaction energy (kJ/mol) |
|---|---|---|
| H | 115 ± 1 | -140 ± 1 |
| chloromethyl | 116 ± 2 | -130 ± 2 |
| difluoromethyl | 120 ± 3 | -133 ± 3 |
| hydroxymethyl | 124 ± 1 | -129 ± 1 |
| ethyl | 125 ± 1 | -129 ± 1 |
| trifluoromethoxy | 128 ± 3 | -136 ± 3 |
| isopropenyl | 132 ± 2 | -113 ± 2 |
| fluoro | 135 ± 2 | -139 ± 2 |
| acetamido | 144 ± 3 | -130 ± 3 |
| phenoxy | 146 ± 2 | -131 ± 2 |